Calculated relative energies of isomers, kcal/mol (electronic energies, gas phase; best shapes found; from a machine-learned potential, ±0.5 kcal/mol)

C/C=C/C(=C\OC(F)(F)F)C1CC1  0
C/C=C/C(=C/OC(F)(F)F)C1CC1  1
FC(F)(F)OC=C(C1CC1)C1CC1  11

C#C[C@](C)(O)[C@@H](C)CCC  0
CCOC=C=C(C)C(C)C  3
C#CC(C)(OCC)C(C)C  7
C=C1CC1(OCC)C(C)C  12

C[C@H]1CO[C@](C)(C(=S)Cl)C1  0
CC1(C)OC=CCSC1Cl  6
C=CCOC(C)(C)C(=S)Cl  21

CN/C(N)=C/C/N=C/CO  0
CNC(N)/C=C/N=C\CO  10
CN[C@H](N)[C@H]1CN1CC=O  13
CN[C@H](N)[C@H]1CN1/C=C/O  26

N#CC1C=CCC1  0
C/C=C/C=C\C#N  9
C=C/C=C\CC#N  15
N=C1C=C[C@H]2C[C@@H]12  19
N#C/C=C\C1CC1  20
CCC=C=CC#N  27
C1=CC=CCCN=1  42
[C-]#[N+]/C=C\C1CC1  43
C1=CC2N=C2CC1  44
N=C=CC=C1CC1  56
N=C=C=CC1CC1  60

CC#C/C(N=O)=C(/C)NC  0
C#CC(=N\OC)/C(C)=N/C  3
CC=C=C(N=O)/C(C)=N/C  7
C/N=C(C)/C(=N/O)C1=CC1  11
CN/C(C)=C(/N=O)C1=CC1  15